Isomers by computed energy, eV (gas phase, electronic energies; best shapes found)

CC(C)=C/C(C)=C\P  0.00
CC1(C)C[C@@]2(C)P[C@@H]12  0.16 ± 0.03
CC1=CC(C)(C)C1P  0.32 ± 0.03

---

Br/C=C/c1cccs1  0.00
BrC=C=C1CC=CS1  1.47 ± 0.02
Br[C@@H]1C=C2SC=C[C@H]21  1.56 ± 0.02
BrC1=CC12C=CCS2  2.29 ± 0.02
S/C=C\C=C=C=CBr  2.47 ± 0.02
BrC/C=C1\C=C=CS1  2.89 ± 0.09

---

C=N/C=C/C(CC)/N=N/C  0.00
C=NCC(/C=C\C)/N=N/C  0.18 ± 0.03
C=NC[C@@H]1[C@H](CC)N1N=C  0.62 ± 0.03

---

CCNC(=N)C#CCCl  0.00
CC/N=C(/N)C#CCCl  0.03 ± 0.03
C=NC(N)=C=C(C)CCl  0.30 ± 0.03

---

CC1=CC(C(=O)F)CS1  0.00
CC(=S)/C=C(\C)C(=O)F  0.61 ± 0.03
CC(=S)/C=C\CC(=O)F  0.68 ± 0.03
C=C(CC(C)=S)C(=O)F  0.69 ± 0.03
CC1=CC(F)C(=O)CS1  0.72 ± 0.03

---

N=C/C=C1/CCN1  0.00
C/N=C/C1=NCC1  0.38 ± 0.02
NC/C=C1/CC=N1  0.60 ± 0.02
C=NC(=C)C1CN1  0.82 ± 0.02
C1CC(C2CN2)=N1  0.88 ± 0.02
C=[NH+][CH-]C1=NCC1  1.31 ± 0.02